Calculated reactions, lowest barriers found (gas phase, electronic energies; reactants and products apart; from a machine-learned potential)

Start: C/N=C(/CCN)C(C)OC

| product | barrier (kcal/mol) | reaction energy (kcal/mol) |
|---|---|---|
| C=C(NC)C(C)OC.C=N | 46.0 ± 0.7 | 22.8 ± 0.7 |
| CN[C@@]1([C@H](C)OC)CCN1 | 56.4 ± 0.7 | 10.6 ± 0.7 |
| C=N/C(=C\C)CCN.CO | 77.9 ± 0.7 | 17.7 ± 0.7 |
| C.C=N/C(=C/OC)CCN | 78.7 ± 0.7 | 22.4 ± 0.7 |
| C.C=N/C(=C\OC)CCN | 87.8 ± 0.7 | 21.8 ± 0.7 |

* * *

Start: C=C(O)CC#CF

| product | barrier (kcal/mol) | reaction energy (kcal/mol) |
|---|---|---|
| C=C=CF.C=C=O | 46.9 ± 0.5 | 4.8 ± 0.5 |
| C#CO.C=C=CF | 74.9 ± 0.5 | 38.4 ± 0.5 |

* * *

Start: CC(=C=O)C1=CC(C)C1

| product | barrier (kcal/mol) | reaction energy (kcal/mol) |
|---|---|---|
| C=C(/C=C/C)C(C)=C=O | 35.5 ± 0.4 | -7.4 ± 0.4 |
| CC1=C=CC(C)CC1=O | 70.0 ± 0.5 | 7.5 ± 0.4 |
| C/C(C=O)=C1\C[C@@H]2C[C@H]12 | 87.8 ± 0.4 | 4.6 ± 0.4 |

* * *

Start: CC1O[SiH2]1.ClC1CCCO1

| product | barrier (kcal/mol) | reaction energy (kcal/mol) |
|---|---|---|
| CC[Si@@H]([O-])[Cl+][C@H]1CCCO1 | 44.7 ± 0.7 | -35.6 ± 0.7 |
| CCO[SiH2][C@@H]1CCO[C@H]1Cl | 50.2 ± 0.7 | -42.9 ± 0.7 |